Lowest calculated barriers found (electronic energies, gas phase; relative to separate molecules; closed-shell steps only; ±0.8 kcal/mol)

C=COC.CC(=O)NNC(C)=O
→ C=C(NNC(C)=O)OC(C)OC: Ea = 44.3 kcal/mol; reaction energy 5.6 kcal/mol  (addition)
→ COCCN(NC(C)=O)C(C)=O: Ea = 65.0 kcal/mol; reaction energy -13.8 kcal/mol  (addition)
C=COC.NC(=O)CC(N)=O
→ COC(C)OC(=N)CC(N)=O: Ea = 37.3 kcal/mol; reaction energy -6.1 kcal/mol  (addition)
→ COCCOC(=N)CC(N)=O: Ea = 52.9 kcal/mol; reaction energy 4.2 kcal/mol  (addition)
→ COCCNC(=O)CC(N)=O: Ea = 78.9 kcal/mol; reaction energy -17.2 kcal/mol  (addition)